Computed reactions, easiest found (gas phase, electronic energies; reactants and products apart)

CC1=CCSC(S)=C1
→ C=C/C(C)=C\C(=S)S: barrier 1.24 ± 0.02 eV, reaction energy 0.68 ± 0.02 eV
→ CC1=CC[SH+]C([S-])=C1: barrier 1.85 ± 0.03 eV, reaction energy 1.52 ± 0.03 eV
→ CC1=CCSC(=S)C1: barrier 2.20 ± 0.02 eV, reaction energy -0.12 ± 0.02 eV
→ CC1=CC(S)SC=C1: barrier 2.23 ± 0.02 eV, reaction energy 0.13 ± 0.02 eV
→ C=C/C(C)=C/C(=S)S: barrier 2.56 ± 0.09 eV, reaction energy 0.61 ± 0.02 eV


COC([O-])(CC(N)=O)CC(F)(F)F
→ COC(O)(CC(=N)[O-])CC(F)(F)F: barrier 0.18 ± 0.04 eV, reaction energy 0.07 ± 0.04 eV
→ COC(O)([CH-]C(F)(F)F)CC(N)=O: barrier 1.74 ± 0.04 eV, reaction energy 1.11 ± 0.04 eV
→ COC(O)(/C=C(\N)[O-])CC(F)(F)F: barrier 2.05 ± 0.04 eV, reaction energy 0.89 ± 0.04 eV


CCCON=C=NC
→ CCC=O.CNC#N: barrier 1.34 ± 0.03 eV, reaction energy -1.74 ± 0.02 eV
→ C/N=C\N=O.C=CC: barrier 2.70 ± 0.02 eV, reaction energy 1.16 ± 0.09 eV


C1CNCN1.C=C(C)OCC
→ CCOC(C)(C)N1CCNC1: barrier 2.30 ± 0.03 eV, reaction energy -0.83 ± 0.03 eV
→ C=C(C)C1NCCN1.CCO: barrier 4.41 ± 0.03 eV, reaction energy -0.17 ± 0.03 eV